Calculated reactions, lowest barriers found (electronic energies, gas phase; reactants and products apart; machine-learned potential)

product, reaction energy, barrier (kcal/mol)

Reactions of C=C=CBC=O
C=C=C[BH2-]C#[O+]	-13 ± 1	9 ± 1  ([1,2] hydrogen shift)
C=C1C=[BH-]C=[O+]1	-12 ± 1	15 ± 1  (ring closure (ring of 5))
C=C/C=[BH-]\C#[O+]	-25 ± 1	25 ± 1  ([1,4] hydrogen shift)
C#CCC1BO1	-8 ± 1	26 ± 1
C=C=CB1CO1	-22 ± 1	45 ± 1
C=C=CC1BO1	-9 ± 1	46 ± 1
Reactions of CC1=C(C(C)CS)CPO1
C/C=C1\CPOC1C.C=S	33 ± 1	46 ± 1
CC1=[O+][P-]C[C@H]1[C@H](C)CS	36 ± 2	51 ± 1  (hydrogen shift)
C[C@H]1CS[C@@]2(C)OPC[C@H]12	-4 ± 1	51 ± 1
C[C@H]1CS[C@]2(C)OPC[C@@H]12	-1 ± 1	52 ± 1
C[C@H]1CS[C@@]12CPO[C@H]2C	2 ± 1	61 ± 2
CC(=O)/C(=C\P)C(C)CS	20 ± 1	62 ± 1
C=C(C)C1=C(C)OPC1.S	19 ± 1	74 ± 1  (loss of hydrogen sulfide)
C=C=C(CPO)C(C)CS	28 ± 1	84 ± 1
Reactions of C/C=C/F.C=CO
CCC(F)CC=O	-34 ± 1	30 ± 1  (addition)
CC(CF)CC=O	-33 ± 1	32 ± 1  (addition)
C=CC(F)CCO	-21 ± 1	39 ± 2  (addition)
C=C[C@H](F)[C@H](C)O	-25 ± 1	40 ± 1  (addition)
C=C[C@H](F)[C@@H](C)O	-24 ± 1	40 ± 1  (addition)
C=COC(F)CC	-24 ± 1	52 ± 1  (addition)
C=COC(C)CF	-15 ± 1	57 ± 1  (addition)
Reactions of C=C/C=C/C1CC1.Cl
C/C=C\C(Cl)C1CC1	-15 ± 1	25 ± 1  (addition)
CC(Cl)/C=C/C1CC1	-16 ± 1	32 ± 1  (addition)
ClC/C=C\CC1CC1	-12 ± 1	32 ± 1  (addition)
C=CCC(Cl)C1CC1	-14 ± 1	37 ± 1  (addition)
C=CC(Cl)CC1CC1	-14 ± 1	41 ± 1  (addition)
ClC/C=C/CC1CC1	-13 ± 1	42 ± 1  (addition)
ClCC/C=C/C1CC1	-14 ± 1	45 ± 1  (addition)
Reactions of C=C/C=C\C(F)F.O=[O+][O-]
FC(F)/C=C\C1COOO1	-51 ± 1	6 ± 1  ([3+2] cycloaddition)
C=C[C@H]1OOO[C@H]1C(F)F	-51 ± 1	6 ± 1  ([3+2] cycloaddition)
Reactions of C=C(C)CCO.FB(F)F
CC(F)(CCO)CB(F)F	16 ± 1	29 ± 1
CC(CF)(CCO)B(F)F	25 ± 1	45 ± 1
C=C(CCO)CB(F)F.F	34 ± 1	63 ± 1
Reactions of C=C(C)C=O.C=P
C=C(C=O)CPC	-29 ± 1	13 ± 1  (addition)
C=C(C=O)CCP	-23 ± 1	19 ± 1  (addition)
C=PCC(C)C=O	-22 ± 1	25 ± 1  (addition)
Reactions of Br.C=C(C)C(N)=O
C=C(C)C(N)(O)Br	4 ± 1	7 ± 1  (addition)
CC(CBr)C(N)=O	-20 ± 1	35 ± 1  (addition)